Reactions found by calculation (electronic energies, gas phase; products apart; from a machine-learned potential)

reactant: CC(C)C1=C(CN)[CH:1](C)[CH2:2]1
product: CC(C)C(/C(CN)=[CH:1]/C)=[CH2:2]
bonds: broken C1–C2
barrier: 149 ± 3 kJ/mol
reaction energy: -13 ± 3 kJ/mol

reactant: CC(C)C1=C(CN)[CH:1](C)[CH2:2]1
product: CC(C)C(/C(CN)=[CH:1]\C)=[CH2:2]
bonds: broken C1–C2
barrier: 169 ± 3 kJ/mol
reaction energy: -15 ± 3 kJ/mol

reactant: CC1C(CN)=[C:2]([CH:1](C)C)[CH2:3]1
product: CC(C(CN)=[C:2]=[C:1](C)C)[CH3:3]
bonds: broken C1–H4, C2–C3; formed C3–H4
barrier: 343 ± 9 kJ/mol
reaction energy: +19 ± 3 kJ/mol


reactant: NSCC[O:1][C:2]1([OH:3])CC1
product: C1C[C:2]1=[O:3].NSCC[OH:1]
bonds: broken O1–C2, O3–H4; formed O1–H4
barrier: 215 ± 3 kJ/mol
reaction energy: +101 ± 3 kJ/mol

reactant: NSCCO[C:1]1([OH:2])C[CH2:3]1
product: NSCCO[C:1](C[CH3:3])=[O:2]
bonds: broken C1–C3, O2–H4; formed C3–H4
barrier: 222 ± 3 kJ/mol
reaction energy: -159 ± 3 kJ/mol

reactant: NS[CH2:1][CH2:2][O:3]C1(O)CC1
product: NS[CH:1]=[CH2:2].OC1([OH:3])CC1
bonds: broken C1–H4, C2–O3; formed O3–H4
barrier: 292 ± 3 kJ/mol
reaction energy: +59 ± 3 kJ/mol

reactant: NSCCO[C:1]1([OH:2])[CH2:3][CH2:4]1
product: NSCCO[C:1](=[CH2:3])[CH2:4][OH:2]
bonds: broken C1–O2, C3–C4; formed O2–C4
barrier: 330 ± 9 kJ/mol
reaction energy: -18 ± 3 kJ/mol

reactant: NSCC[O:1][C:2]1(O)C[CH2:3]1
product: NSCC[OH:1].O[C:2]1=[CH:3]C1
bonds: broken O1–C2, C3–H4; formed O1–H4
barrier: 350 ± 3 kJ/mol
reaction energy: +194 ± 3 kJ/mol


reactant: C=CC[NH:1][S:2][CH3:3]
product: C=CC[NH2:1].[S:2]=[CH2:3]
bonds: broken N1–S2, C3–H4; formed N1–H4
barrier: 227 ± 2 kJ/mol
reaction energy: +75 ± 2 kJ/mol

reactant: CSN[CH2:3][CH:2]=[CH2:1]
product: CSN[CH:3]1[CH2:1][CH2:2]1
bonds: broken C3–H4; formed C1–C3, C2–H4
barrier: 303 ± 2 kJ/mol
reaction energy: +21 ± 2 kJ/mol

reactant: C(NS[CH3:3])[CH:2]=[CH2:1]
product: C1NS[CH2:3][CH:2]1[CH3:1]
bonds: broken C3–H4; formed C1–H4, C2–C3
barrier: 384 ± 2 kJ/mol
reaction energy: -81 ± 2 kJ/mol


reactant: C[C@@H]1CCN1[C@@:1]1([F:2])[C@H](Br)[CH2:3]1
product: C[C@@H]1CCN1[C:1]1=[CH:3][C@H]1Br.[FH:2]
bonds: broken C1–F2, C3–H4; formed F2–H4
barrier: 209 ± 3 kJ/mol
reaction energy: +116 ± 3 kJ/mol

reactant: C[C@@H:1]1[CH2:2][CH2:3][N:4]1[C@]1(F)C[C@H]1Br
product: C[CH:1]=[CH2:2].F[C@@]1([N:4]=[CH2:3])C[C@H]1Br
bonds: broken C1–N4, C2–C3
barrier: 257 ± 9 kJ/mol
reaction energy: +78 ± 3 kJ/mol

reactant: C[C@@H]1CCN1[C@:1]1(F)[CH2:2][C@H:3]1Br
product: C[C@@H]1CCN1[C@H:1](F)[C:3](Br)=[CH2:2]
bonds: broken C1–C2, C3–H4; formed C1–H4
barrier: 304 ± 3 kJ/mol
reaction energy: -38 ± 3 kJ/mol